Lowest calculated barriers found (electronic energies, gas phase; products apart)

Reactant: C[C@@]1(O)S[C@@H]1NCCO
Product: CC(O)([S-])/C=[NH+]/CCO
Barrier: 22.0 ± 0.6 kcal/mol
Reaction energy: 14.8 ± 0.6 kcal/mol

Reactant: C[C@@]1(O)S[C@@H]1NCCO
Product: CC(=O)C(S)NCCO
Barrier: 29.3 ± 0.7 kcal/mol
Reaction energy: -7.4 ± 0.6 kcal/mol

Reactant: C[C@@]1(O)S[C@@H]1NCCO
Product: CC(O)C(=S)NCCO
Barrier: 45.1 ± 0.6 kcal/mol
Reaction energy: -15.4 ± 0.6 kcal/mol

Reactant: C[C@@]1(O)S[C@@H]1NCCO
Product: CC(NCCO)C(O)=S
Barrier: 51.6 ± 0.6 kcal/mol
Reaction energy: -8.9 ± 0.6 kcal/mol

Reactant: C[C@@]1(O)S[C@@H]1NCCO
Product: C=CN[C@H]1S[C@@]1(C)O.O
Barrier: 76.8 ± 0.6 kcal/mol
Reaction energy: 10.7 ± 0.6 kcal/mol

* * *

Reactant: C=CCC(=O)/C(C)=C(\C)[SiH3]
Product: C=CCC(C)([SiH3])C(C)=C=O
Barrier: 44.6 ± 0.7 kcal/mol
Reaction energy: 5.9 ± 0.7 kcal/mol

Reactant: C=CCC(=O)/C(C)=C(\C)[SiH3]
Product: C/C([SiH3])=C(/C)C1C=CCO1
Barrier: 73.2 ± 2.1 kcal/mol
Reaction energy: 4.2 ± 0.7 kcal/mol

Reactant: C=CCC(=O)/C(C)=C(\C)[SiH3]
Product: CC1=C2C[C@@H](C[C@@]1(C)[SiH3])O2
Barrier: 75.2 ± 0.7 kcal/mol
Reaction energy: 48.0 ± 0.7 kcal/mol